Easiest reactions found, calculated (gas phase, no zero-point energy; products apart; closed-shell steps only)

reactant: CC(=O)OCc1ccc(Cl)cc1
product: C=C1C=CC(Cl)=CC1OC(C)=O
barrier: 57.5 ± 0.8 kcal/mol
reaction energy: +29.8 ± 0.8 kcal/mol

reactant: CC(=O)OCc1ccc(Cl)cc1
product: CC=O.O=Cc1ccc(Cl)cc1
barrier: 74.2 ± 0.8 kcal/mol
reaction energy: +27.2 ± 0.8 kcal/mol

reactant: CC(=O)OCc1ccc(Cl)cc1
product: C=C(O)OCc1ccc(Cl)cc1
barrier: 74.5 ± 0.8 kcal/mol
reaction energy: +28.8 ± 0.8 kcal/mol

reactant: CC(=O)OCc1ccc(Cl)cc1
product: C=C=O.OCc1ccc(Cl)cc1
barrier: 76.4 ± 0.8 kcal/mol
reaction energy: +41.0 ± 0.8 kcal/mol

reactant: CC(=O)OCc1ccc(Cl)cc1
product: C[C@@]12OCC3=C[C@@H](O1)C(Cl)=C[C@H]32
barrier: 80.4 ± 0.9 kcal/mol
reaction energy: +67.0 ± 0.9 kcal/mol

reactant: CC(=O)OCc1ccc(Cl)cc1
product: C[C@@]1(O)OC=C2C=CC(Cl)=C[C@@H]21
barrier: 86.1 ± 0.9 kcal/mol
reaction energy: +34.2 ± 0.8 kcal/mol

reactant: CC(=O)OCc1ccc(Cl)cc1
product: C=C1OC[C@@H]2C=CC(Cl)=C[C@H]2O1
barrier: 94.5 ± 0.8 kcal/mol
reaction energy: +54.9 ± 0.8 kcal/mol

reactant: CC(=O)OCc1ccc(Cl)cc1
product: COCc1ccc(Cl)cc1.[C-]#[O+]
barrier: 110.4 ± 0.9 kcal/mol
reaction energy: +29.3 ± 0.8 kcal/mol

reactant: CC/C(=C\SC)N(C)C
product: C.C/C=C(\C=S)N(C)C
barrier: 66.7 ± 2.1 kcal/mol
reaction energy: +18.3 ± 0.6 kcal/mol

reactant: C=C1N[C@@H](C)O[C@@]1(C)O
product: C[C@@H]1N[C@]2(C)O[C@]2(C)O1
barrier: 43.6 ± 0.6 kcal/mol
reaction energy: +8.3 ± 0.6 kcal/mol

reactant: C=C1N[C@@H](C)O[C@@]1(C)O
product: C=C(NC(C)O)C(C)=O
barrier: 44.0 ± 0.6 kcal/mol
reaction energy: -2.1 ± 0.6 kcal/mol

reactant: C=C1N[C@@H](C)O[C@@]1(C)O
product: C=C(/N=C\C)C(C)(O)O
barrier: 55.6 ± 0.7 kcal/mol
reaction energy: +9.1 ± 0.6 kcal/mol

reactant: C=C1N[C@@H](C)O[C@@]1(C)O
product: C=COC(C)(O)C(C)=N
barrier: 66.5 ± 0.6 kcal/mol
reaction energy: +10.6 ± 0.6 kcal/mol

reactant: C=C1N[C@@H](C)O[C@@]1(C)O
product: CC1(O)CC1=N.CC=O
barrier: 67.4 ± 0.6 kcal/mol
reaction energy: +50.1 ± 0.6 kcal/mol

reactant: C=C1N[C@@H](C)O[C@@]1(C)O
product: CC(=O)N/C(C)=C(/C)O
barrier: 69.4 ± 0.6 kcal/mol
reaction energy: -16.8 ± 0.6 kcal/mol